Dissociation, calculated (gas phase, electronic energies; products in contact; closed-shell steps only)

barrier, reaction energy in kcal/mol
- C[C@H]1CN[C@@](C)(Br)[C@H]1CS → CC1=[NH+]C[C@H](C)[C@@H]1CS.[Br-]: 17 ± 1, 4 ± 1
- CC=C=C(C)N(C)SSN → CC=C=C(C)N(C)[S-].[NH2+]=S: 40 ± 2, 39 ± 2
- C/C=C(/PON)C(C)CN → C/C=C(/[PH-])C(C)CN.[NH2+]=O: 54 ± 2, 50 ± 2
- O=NN(ONCl)C(=O)[SiH2]F → O=N/N=C(\[O-])[SiH2]F.O=[NH+]Cl: 18 ± 1, 6 ± 2
- CC(O)([OH2+])CBr → CC(=[OH+])CBr.O: 2 ± 1, -7 ± 1
- C=C(C)NC(N)(Cl)CN → C=C(C)NC(=[NH2+])CN.[Cl-]: 10 ± 1, -6 ± 1